Computed reactions, easiest found (electronic energies, gas phase; products apart; closed-shell steps only; machine-learned potential)

COC(=O)CC(=O)Br
  Br.COC(=O)C=C=O   barrier 42.7 ± 0.6 kcal/mol   energy change 21.9 ± 0.6 kcal/mol
  C=C=O.COC(=O)Br   barrier 55.6 ± 0.6 kcal/mol   energy change 32.4 ± 0.6 kcal/mol
  CO/C(O)=C/C(=O)Br   barrier 60.7 ± 0.6 kcal/mol   energy change 13.2 ± 0.6 kcal/mol
  COC(=O)/C=C(\O)Br   barrier 71.1 ± 0.6 kcal/mol   energy change 6.0 ± 0.6 kcal/mol
  COC(=O)C(Br)C=O   barrier 83.1 ± 0.6 kcal/mol   energy change 14.2 ± 0.6 kcal/mol


CSCC(=O)Br
  Br.CSC=C=O   barrier 41.1 ± 0.5 kcal/mol   energy change 27.9 ± 0.5 kcal/mol
  C=C(O)Br.C=S   barrier 54.9 ± 0.4 kcal/mol   energy change 44.9 ± 0.4 kcal/mol
  Br.O=C1CSC1   barrier 66.6 ± 0.5 kcal/mol   energy change 20.5 ± 0.5 kcal/mol
  CS/C=C(/O)Br   barrier 73.7 ± 0.4 kcal/mol   energy change 19.5 ± 0.4 kcal/mol
  C=C=O.CSBr   barrier 74.7 ± 2.0 kcal/mol   energy change 29.2 ± 0.4 kcal/mol


C=CCCC(=O)Br
  Br.C=CCC=C=O   barrier 41.0 ± 0.5 kcal/mol   energy change 30.9 ± 0.5 kcal/mol
  O=C1CCC(Br)C1   barrier 42.6 ± 0.5 kcal/mol   energy change -13.7 ± 0.5 kcal/mol
  Br.O=C1C=CCC1   barrier 49.1 ± 0.5 kcal/mol   energy change 2.5 ± 0.5 kcal/mol
  C=CCOC(=C)Br   barrier 51.0 ± 0.5 kcal/mol   energy change 30.4 ± 0.5 kcal/mol
  BrC1=CCCCO1   barrier 68.0 ± 0.5 kcal/mol   energy change 6.6 ± 0.5 kcal/mol
  OC1(Br)CC=CC1   barrier 69.2 ± 0.5 kcal/mol   energy change -0.9 ± 0.5 kcal/mol
  Br.C1[C@H]2C[C@@H]12.[C-]#[O+]   barrier 70.1 ± 0.6 kcal/mol   energy change 54.8 ± 0.5 kcal/mol
  CC1CC=C(Br)O1   barrier 71.1 ± 0.5 kcal/mol   energy change 8.0 ± 0.5 kcal/mol
  Br[C@@]12CC[C@@H]1CO2   barrier 75.5 ± 0.5 kcal/mol   energy change 31.6 ± 0.5 kcal/mol


CCC(=O)Br
  Br.CC=C=O   barrier 42.2 ± 0.4 kcal/mol   energy change 31.3 ± 0.4 kcal/mol
  C/C=C(/O)Br   barrier 77.7 ± 0.3 kcal/mol   energy change 20.2 ± 0.3 kcal/mol
  Br.O=C1CC1   barrier 78.1 ± 0.4 kcal/mol   energy change 51.7 ± 0.4 kcal/mol
  CCBr.[C-]#[O+]   barrier 78.8 ± 0.4 kcal/mol   energy change 10.9 ± 0.4 kcal/mol
  CC(Br)C=O   barrier 82.2 ± 0.4 kcal/mol   energy change 11.4 ± 0.3 kcal/mol
  C=C=O.CBr   barrier 93.5 ± 0.3 kcal/mol   energy change 33.8 ± 0.3 kcal/mol
  OC1(Br)CC1   barrier 96.0 ± 2.1 kcal/mol   energy change 29.9 ± 0.3 kcal/mol


CC(C)CC(=O)Br
  Br.CC(C)C=C=O   barrier 40.0 ± 0.5 kcal/mol   energy change 30.8 ± 0.6 kcal/mol
  CC(C)CBr.[C-]#[O+]   barrier 77.6 ± 0.6 kcal/mol   energy change 10.6 ± 0.5 kcal/mol
  CC(C)C(=O)CBr   barrier 78.6 ± 0.6 kcal/mol   energy change 8.0 ± 0.5 kcal/mol
  CC(C)/C=C(\O)Br   barrier 82.1 ± 0.5 kcal/mol   energy change 20.1 ± 0.5 kcal/mol
  C=C=O.CC(C)Br   barrier 83.8 ± 0.5 kcal/mol   energy change 30.8 ± 0.5 kcal/mol
  CC(CBr)CC=O   barrier 84.5 ± 0.5 kcal/mol   energy change 11.8 ± 0.5 kcal/mol


Nc1ccc(CC(=O)Br)cc1
  Nc1ccc(C(Br)C=O)cc1   barrier 60.0 ± 0.8 kcal/mol   energy change 11.4 ± 0.8 kcal/mol
  NC1=C[C@@H]2[C@H](C=C1)[C@H]2C(=O)Br   barrier 68.8 ± 0.8 kcal/mol   energy change 32.2 ± 0.8 kcal/mol
  N=C1C=CC(CC(=O)Br)=CC1   barrier 81.3 ± 0.8 kcal/mol   energy change 27.8 ± 0.8 kcal/mol
  N=C1C=CC(CC(=O)Br)C=C1   barrier 109.0 ± 0.8 kcal/mol   energy change 26.3 ± 0.8 kcal/mol


O=C(Br)C[N+](=O)[O-]
  Br.O=C=C[N+](=O)[O-]   barrier 49.8 ± 0.5 kcal/mol   energy change 27.0 ± 0.5 kcal/mol
  C=[N+]([O-])OC(=O)Br   barrier 55.7 ± 0.5 kcal/mol   energy change 14.4 ± 0.5 kcal/mol
  O=C(Br)/C=[N+](/[O-])O   barrier 56.2 ± 0.5 kcal/mol   energy change 5.6 ± 0.5 kcal/mol


N#Cc1ccc(CC(=O)Br)cc1
  N#CC1=CC/C(=C\C(=O)Br)C=C1   barrier 90.7 ± 0.9 kcal/mol   energy change 25.6 ± 0.8 kcal/mol